Easiest calculated reactions found for C=CCOC(=O)OC, by partner (electronic energies, gas phase; reactants and products apart; ±0.6 kcal/mol)

| partner | products | barrier (kcal/mol) | reaction energy (kcal/mol) |
|---|---|---|---|
| furan | COC(=O)OC[C@@H]1C[C@@H]2C=C[C@H]1O2 | 24 | -14 |
| ozone | COC(=O)OCC1COOO1 | 5 | -56 |
| methylamine | C=CCO.CNC(=O)OC | 36 | -5 |
| phosphine | COC(=O)OCC(C)P | 45 | -27 |
| hydroxyborane | C=CCOC(OC)OBO | 18 | -29 |
| dimethylamine | C=CCOC(O)(OC)N(C)C | 39 | +4 |
| acetic acid | COC(=O)OCC(C)OC(C)=O | 34 | -19 |